Calculated barriers (gas phase, electronic energies; closed-shell steps only)

reactant: C=C(OC)[Si](C)(O)C#N
product: C.C=C(OC)[Si](=O)C#N
barrier: 71 ± 1 kcal/mol

reactant: C/C(Cl)=C1\CCOC1
product: C=C=C1CCOC1.Cl
barrier: 66 ± 1 kcal/mol

reactant: C/C(Cl)=C1\CCOC1
product: C=C(CC=O)C(C)Cl
barrier: 74 ± 2 kcal/mol

reactant: C/C(Cl)=C1\CCOC1
product: C=C/C(CO)=C(\C)Cl
barrier: 79 ± 1 kcal/mol

reactant: C/C(Cl)=C1\CCOC1
product: CC/C(C=O)=C(\C)Cl
barrier: 91 ± 2 kcal/mol

reactant: OB(O)/C=C/C=N/Oc1ccccc1
product: N#C/C=C/B(O)O.O=C1C=CC=CC1
barrier: 37 ± 1 kcal/mol

reactant: OB(O)/C=C/C=N/Oc1ccccc1
product: OB(O)[C@H]1C=CN2O[C@]23C=CC=C[C@H]13
barrier: 64 ± 1 kcal/mol